Retro-[4+2] cycloaddition: 6 computed examples (electronic energies, gas phase; products apart; closed-shell steps only; machine-learned potential)

(reaction energy; kJ/mol)
CSCC1=C=C=CCO1 → C#CC#CCSC.C=O: -33 ± 3
C[C@H]1O[C@@H](N)NCS1 → CC=O.N/C=[NH+]\C[S-]: 135 ± 2
FC1=C=C(CBr)COC1 → C=C(F)C#CCBr.C=O: 21 ± 3
CC1CCN=C(/N=C/N)S1 → C=CC.C=NC(=S)/N=C/N: 185 ± 3
CCCOC1=CCN=CC1F → C#N.C=C/C(=C\F)OCCC: 114 ± 3
CC1=NOC(F)CO1 → C=CF.CC(=O)N=O: 185 ± 9